Calculated reaction path (gas phase, no zero-point energy; ±0.4 kcal/mol)

C=C(O)C(C)(C)C(C)=O → CC1(O)CC(=O)C1(C)C

Reactant (Å):
C -1.295 1.945 -0.806
C -0.596 0.839 -1.072
O -0.611 0.327 -2.332
C 0.295 0.111 -0.073
C 0.252 0.759 1.305
C 1.745 0.134 -0.588
C -0.166 -1.356 -0.056
C -0.707 -1.965 1.205
O -0.096 -2.011 -1.080
H -1.876 2.404 -1.591
H -1.277 2.405 0.165
H -0.325 -0.598 -2.286
H -0.755 0.797 1.715
H 0.632 1.777 1.241
H 0.888 0.212 1.999
H 1.828 -0.336 -1.565
H 2.400 -0.392 0.107
H 2.079 1.167 -0.668
H -0.996 -2.991 1.006
H -1.566 -1.395 1.557
H 0.042 -1.935 1.994

Transition state (Å), 38.8 kcal/mol above it:
C -1.787 0.911 -0.661
C -0.491 0.807 -1.165
O -0.183 0.569 -2.359
C 0.515 0.342 -0.071
C 0.497 1.093 1.248
C 1.942 0.207 -0.584
C -0.273 -0.930 -0.081
C -0.911 -1.584 1.094
O -0.162 -1.700 -1.137
H -2.616 0.944 -1.354
H -1.973 1.181 0.365
H 0.043 -1.092 -1.910
H -0.495 1.213 1.671
H 0.916 2.087 1.096
H 1.117 0.578 1.984
H 1.986 -0.273 -1.555
H 2.545 -0.359 0.126
H 2.376 1.201 -0.688
H -1.759 -2.182 0.773
H -1.221 -0.863 1.842
H -0.171 -2.252 1.543

Product (Å), at 5.4 kcal/mol:
C -1.610 0.259 -0.734
C -0.410 1.113 -1.143
O -0.226 1.939 -1.993
C 0.516 0.401 -0.152
C 0.624 1.230 1.126
C 1.889 0.006 -0.656
C -0.596 -0.716 -0.075
C -0.941 -1.303 1.269
O -0.313 -1.823 -0.916
H -2.235 -0.144 -1.528
H -2.232 0.780 -0.007
H -0.185 -1.520 -1.818
H -0.349 1.571 1.481
H 1.239 2.110 0.940
H 1.088 0.644 1.919
H 1.843 -0.541 -1.595
H 2.394 -0.625 0.075
H 2.490 0.900 -0.819
H -1.792 -1.973 1.160
H -1.196 -0.530 1.990
H -0.100 -1.880 1.652

Changing bonds at start, saddle and product (Å; atoms numbered as listed): O3–H12 0.97, 1.74, 3.46; C1–C7 3.57, 2.45, 1.55; O9–H12 1.87, 1.00, 0.96


FCOC([SiH3])C[SiH3] → C=C[SiH3].FCO[SiH3]

Reactant (Å):
F 1.644 1.966 -1.726
C 1.884 1.422 -0.476
O 1.127 0.298 -0.288
C -0.288 0.560 -0.100
Si -0.645 0.758 1.750
C -1.057 -0.588 -0.748
Si -0.248 -2.280 -0.576
H 2.928 1.127 -0.437
H 1.652 2.207 0.248
H -0.532 1.492 -0.618
H -2.033 1.232 1.927
H 0.286 1.748 2.326
H -0.473 -0.535 2.437
H -2.069 -0.640 -0.336
H -1.170 -0.404 -1.819
H -1.261 -3.294 -0.937
H 0.195 -2.534 0.809
H 0.898 -2.421 -1.489

Transition state (Å), 35.2 kcal/mol above it:
F 1.827 1.309 -1.822
C 1.985 0.718 -0.584
O 0.825 0.063 -0.240
C -0.910 0.677 -0.086
Si -0.853 1.168 1.720
C -1.502 -0.543 -0.501
Si 0.295 -1.684 -0.587
H 2.804 0.006 -0.655
H 2.189 1.513 0.130
H -0.808 1.463 -0.826
H -2.086 1.913 2.040
H 0.317 2.028 1.976
H -0.780 -0.066 2.522
H -2.072 -1.101 0.236
H -1.926 -0.566 -1.497
H -0.400 -2.591 -1.545
H 0.247 -2.300 0.752
H 1.690 -1.893 -1.088

Product (Å), at -13.0 kcal/mol:
F 2.040 0.891 -1.559
C 2.344 0.502 -0.268
O 1.387 -0.363 0.203
C -1.750 0.881 -0.256
Si -1.119 1.349 1.425
C -2.268 -0.322 -0.526
Si 1.085 -1.838 -0.481
H 3.330 0.035 -0.307
H 2.342 1.395 0.351
H -1.714 1.609 -1.061
H -2.052 2.296 2.072
H 0.192 2.021 1.337
H -1.014 0.137 2.260
H -2.330 -1.095 0.232
H -2.646 -0.577 -1.507
H 0.347 -1.721 -1.747
H 0.290 -2.569 0.513
H 2.374 -2.517 -0.732

Bond lengths, start to saddle to product (Å; atoms in order): O3–C4 1.45, 1.85, 3.41; C6–Si7 1.88, 2.13, 3.68; O3–Si7 2.94, 1.86, 1.65